Isomers, calculated energies in kJ/mol (gas phase, no zero-point energy; best shapes found; machine-learned potential)

C=CCC/C([O-])=C/C(C)=O  0
C/C([O-])=C/C1(O)CC=CC1  41 ± 2
C=CC/C=C(\[O-])CC(C)=O  62 ± 2
[CH2-]/C=C/CC(=O)CC(C)=O  134 ± 2

---

CC(=O)O/N=C/N  0
CC(=O)ONC=N  23 ± 2
C=C(O)O/N=C/N  96 ± 2

---

CC(=O)CCC(=O)O/N=C/B(O)O  0
C/C(O)=C/CC(=O)O/N=C/B(O)O  44 ± 4
C=C(O)CCC(=O)O/N=C/B(O)O  55 ± 4
C=C1CCC(O)(O/N=C/B(O)O)O1  58 ± 4

---

CC(=O)N(CCF)P(C)C  0
CC(=O)NCC(F)P(C)C  8 ± 3
CC(=O)CP(C)C(F)CN  74 ± 3

---

C=C(O)[C@@H]1N=NC[C@@]1(Cl)NC  0
CN[C@]1(Cl)C=NN2C[C@H](O)[C@H]21  31 ± 3
C=C(O)[C-]1[NH+]=NCC1(Cl)NC  36 ± 3

---

CC1=CC=CC(Cl)O1  0
C=C1C=CCC(Cl)O1  19 ± 2
CC(=O)/C=C\C=C\Cl  27 ± 2
C=C=CCCC(=O)Cl  66 ± 2
C=C(O)/C=C\C=C\Cl  70 ± 2
C#C/C=C\CC(O)Cl  136 ± 2
Cl[C@@H]1C[C@@H]2C=C(C2)O1  314 ± 2